Isomers, calculated energies in kcal/mol (gas phase, no zero-point energy; best shapes found; from a machine-learned potential, ±0.6 kcal/mol)

NC1(S)CCNNC1  0
CNNCCC(N)=S  4
[NH3+]C1([S-])CCNNC1  19